Isomers, calculated energies in kcal/mol (electronic energies, gas phase; best shapes found; ±0.7 kcal/mol)

COC/C(C[Si](C)(C)C)=N/O < COC/C(C[Si](C)(C)C)=[NH+]/[O-] < COCC(C[Si](C)(C)C)N=O
0.0, 9.7, 21.7

BC(=C)/C(C)=N\C < B/C(C)=C1/CN1C < CC1=C2C[N+]2(C)[BH2-]1
0.0, 20.1, 39.7

COC/C(=N/O)NC(C)=O < COCC1=NOC(C)(O)N1 < COCC(/N=C(/C)O)=N/O < COCC(=N/O)/N=C(\C)O
0.0, 0.1, 8.0, 8.4

NOC1(C(N)=O)CC1 < C=C/C(ON)=C(/N)O < NC1(O)NOC12CC2
0.0, 17.8, 28.2